Calculated reaction path (electronic energies, gas phase; ±0.6 kcal/mol)

CB(N=C=O)C(C)O → C=CO.CBN=C=O

Start (Å)
C -0.218 0.643 1.655
B -0.088 0.466 0.108
N 0.537 1.485 -0.693
C 1.097 2.553 -0.647
O 1.646 3.578 -0.706
C -0.623 -0.797 -0.661
C 0.205 -2.030 -0.283
O -0.635 -0.669 -2.082
H -0.497 -0.271 2.174
H -1.005 1.379 1.849
H 0.692 1.043 2.103
H -1.655 -0.983 -0.338
H -0.153 -2.886 -0.849
H 1.257 -1.880 -0.527
H 0.121 -2.255 0.781
H -0.220 0.165 -2.309

Saddle point (Å), 41.9 kcal/mol above the start
C -0.162 0.497 1.634
B 0.290 0.003 0.188
N 0.767 0.965 -0.851
C 1.437 1.951 -0.980
O 2.071 2.913 -1.194
C -1.042 -0.850 -0.596
C 0.033 -1.721 -0.389
O -1.320 -0.391 -1.870
H -0.518 -0.330 2.251
H -0.969 1.227 1.565
H 0.663 0.968 2.171
H -1.889 -0.877 0.075
H 0.666 -1.982 -1.226
H 1.197 -0.846 0.352
H 0.031 -2.391 0.458
H -0.795 0.407 -2.014

Product (Å), 24.6 kcal/mol from the start
C -0.013 0.660 1.777
B 1.088 0.141 0.798
N 1.449 0.897 -0.367
C 1.200 1.818 -1.097
O 1.043 2.676 -1.875
C -1.245 -0.981 -0.756
C -0.250 -1.869 -0.728
O -1.379 0.052 -1.620
H -0.482 -0.143 2.343
H -0.780 1.259 1.287
H 0.483 1.310 2.507
H -2.057 -1.000 -0.044
H 0.563 -1.844 -1.440
H 1.776 -0.794 1.053
H -0.262 -2.655 0.009
H -0.673 0.016 -2.272

Changing bonds at start, saddle and product (Å; atoms numbered as listed): B2–C6 1.57, 1.77, 3.02; C7–H14 1.09, 1.63, 2.90; B2–H14 2.78, 1.25, 1.19


C=C=NC[C@@](C)(F)[C@@H](O)S → C=C=NCC(C)(F)C=S.O (loss of water)

Start (Å)
C -1.570 2.621 2.301
C -0.984 1.957 1.337
N -0.485 1.378 0.384
C 0.573 0.384 0.565
C 0.209 -0.935 -0.103
C 1.309 -1.952 0.116
F -0.931 -1.414 0.541
C -0.173 -0.813 -1.588
O -1.325 -0.077 -1.825
S 1.284 -0.152 -2.502
H -2.446 2.212 2.780
H -1.180 3.576 2.615
H 0.766 0.197 1.624
H 1.476 0.778 0.098
H 1.039 -2.895 -0.356
H 1.433 -2.120 1.185
H 2.254 -1.612 -0.301
H -0.368 -1.817 -1.959
H -1.251 0.750 -1.326
H 0.638 -0.120 -3.670

Saddle point (Å), 33.2 kcal/mol above the start
C -1.567 2.713 2.101
C -1.031 1.952 1.183
N -0.577 1.262 0.279
C 0.559 0.355 0.495
C 0.251 -1.002 -0.113
C 1.323 -2.007 0.242
F -0.956 -1.437 0.455
C 0.045 -0.985 -1.620
O -0.989 0.034 -2.040
S 1.404 -0.383 -2.623
H -2.367 2.333 2.714
H -1.206 3.719 2.244
H 0.770 0.240 1.558
H 1.424 0.769 -0.020
H 1.087 -2.973 -0.200
H 1.368 -2.119 1.324
H 2.286 -1.675 -0.136
H -0.364 -1.944 -1.929
H -1.090 0.671 -1.285
H -0.099 0.423 -2.719

Product (Å), 8.9 kcal/mol from the start
C -1.751 2.311 1.922
C -0.995 1.681 1.059
N -0.338 1.121 0.192
C 0.805 0.285 0.555
C 0.626 -1.120 -0.004
C 1.763 -2.022 0.426
F -0.554 -1.632 0.535
C 0.448 -1.085 -1.504
O -2.084 0.758 -2.230
S 1.626 -0.728 -2.544
H -2.612 1.817 2.341
H -1.517 3.324 2.207
H 0.929 0.224 1.638
H 1.700 0.713 0.104
H 1.592 -3.030 0.055
H 1.816 -2.047 1.514
H 2.702 -1.653 0.019
H -0.563 -1.295 -1.844
H -1.470 1.035 -1.539
H -1.854 1.290 -2.993

Changing bonds at start, saddle and product (Å; atoms numbered as listed): C8–O9 1.39, 1.51, 3.21; S10–H20 1.34, 1.71, 4.05; O9–H20 2.69, 1.19, 0.96